Computed barriers and reaction energies (gas phase, no zero-point energy; products apart, ions in contact; closed-shell steps only)

C=[C:1]([Cl:2])[C@H:3](Br)[C@H](C)CCCC>>C=[C:1]=[C:3](Br)C(C)CCCC.[ClH:2]
broken C1-Cl2, C3-H4; formed Cl2-H4
activation energy 73 ± 1 kcal/mol, reaction energy +30 ± 1 kcal/mol

C=C(Cl)[C@H:1](Br)[C@@H:2](CCCC)[CH3:3]>>C=C(Cl)[CH2:1]Br.CCCC[CH:2]=[CH2:3]
broken C1-C2, C3-H4; formed C1-H4
activation energy 102 ± 1 kcal/mol, reaction energy +27 ± 1 kcal/mol

O[SiH:4]1C=[C:3]1[CH2:2][OH:1]>>O[SiH:4](C=[C:3]=[CH2:2])[OH:1]
broken O1-C2, C3-Si4; formed O1-Si4
activation energy 43 ± 1 kcal/mol, reaction energy -49 ± 1 kcal/mol

OC[C:1]1=C[SiH:2]1[OH:3]>>OC/[CH:1]=C/[SiH:2]=[O:3]
broken C1-Si2, O3-H4; formed C1-H4
activation energy 47 ± 1 kcal/mol, reaction energy -1 ± 1 kcal/mol

O[SiH]1[C:2](C[OH:1])=[CH:3]1>>O[Si@@H]1[C@@:2]2(C[O:1]2)[CH2:3]1
broken O1-H4; formed O1-C2, C3-H4
activation energy 76 ± 1 kcal/mol, reaction energy +21 ± 1 kcal/mol

O[SiH]1C([CH2:2][OH:1])=[CH:3]1>>O[Si@@H]1C(=[CH2:2])[C@H:3]1[OH:1]
broken O1-C2; formed O1-C3
activation energy 76 ± 1 kcal/mol, reaction energy +14 ± 1 kcal/mol

O[SiH]1[C:2](C[OH:1])=[CH:3]1>>O[Si@@H]1[C@:2]2(C[O:1]2)[CH2:3]1
broken O1-H4; formed O1-C2, C3-H4
activation energy 78 ± 1 kcal/mol, reaction energy +21 ± 1 kcal/mol

O[SiH]1C=[C:3]1[CH2:2][OH:1]>>O[SiH]1C=[CH:3]1.[O:1]=[CH2:2]
broken O1-H4, C2-C3; formed C3-H4
activation energy 93 ± 1 kcal/mol, reaction energy +22 ± 1 kcal/mol

FC(F)(F)c1ccc([SiH2]OC[CH2:1][O:2][CH3:3])cc1>>FC(F)(F)c1ccc([SiH2]OC[CH3:1])cc1.[O:2]=[CH2:3]
broken C1-O2, C3-H4; formed C1-H4
activation energy 90 ± 1 kcal/mol, reaction energy +9 ± 1 kcal/mol

C/[N+](=C/c1ccnc[cH:2]1)[O-:1]>>CN1C=C2C=CN=C[CH:2]2[O:1]1
formed O1-C2
activation energy 46 ± 1 kcal/mol, reaction energy +30 ± 1 kcal/mol

C/[N+](=[CH:1]/c1ccn[cH:3][cH:4]1)[O-:2]>>CN1[C@H:1]2C3=CC=N[C@@H:3]([O:2]1)[C@H:4]32
formed C1-C4, O2-C3
activation energy 83 ± 1 kcal/mol, reaction energy +70 ± 1 kcal/mol

CO[SiH2:1][C:2](=O)[CH3:3]>>CO[SiH2:1][CH3:3].[O+]#[C-:2]
broken Si1-C2, C2-C3; formed Si1-C3
activation energy 44 ± 1 kcal/mol, reaction energy -6 ± 1 kcal/mol

CO[SiH2:1]C(C)=[O:2]>>CO/[SiH:1]=C(\C)[OH:2]
broken Si1-H3; formed O2-H3
activation energy 61 ± 1 kcal/mol, reaction energy +32 ± 1 kcal/mol

CO[SiH2]C([CH3:1])=[O:2]>>CO[SiH2]C(=[CH2:1])[OH:2]
broken C1-H3; formed O2-H3
activation energy 67 ± 1 kcal/mol, reaction energy +6 ± 1 kcal/mol

CO[SiH2:1][C:2](=O)[CH3:3]>>CO[SiH:1]=[C:2]=O.[CH4:3]
broken Si1-H4, C2-C3; formed C3-H4
activation energy 75 ± 1 kcal/mol, reaction energy +30 ± 1 kcal/mol

Fc1ccc([SiH2]OC[CH:1]2[CH2:2][CH2:3]2)cc1>>Fc1ccc([SiH2]OC[CH2:1][CH:3]=[CH2:2])cc1
broken C1-C2, C3-H4; formed C1-H4
activation energy 69 ± 1 kcal/mol, reaction energy -6 ± 1 kcal/mol

Fc1cc[c:2]([SiH2:1]OCC2CC2)cc1>>C1CC1C[O+]=[SiH-:1].Fc1cc[cH:2]cc1
broken Si1-C2, Si1-H3; formed C2-H3
activation energy 76 ± 1 kcal/mol, reaction energy +44 ± 1 kcal/mol

Fc1ccc([SiH2]O[CH2:1][CH:2]2C[CH2:3]2)cc1>>Fc1ccc([SiH2]O/[CH:1]=[CH:2]/C[CH3:3])cc1
broken C1-H4, C2-C3; formed C3-H4
activation energy 78 ± 2 kcal/mol, reaction energy -9 ± 1 kcal/mol

Fc1ccc([SiH2][O:2][CH2:1][CH:3]2CC2)cc1>>C1C[C:3]1=[CH2:1].Fc1ccc([SiH2][OH:2])cc1
broken C1-O2, C3-H4; formed O2-H4
activation energy 80 ± 1 kcal/mol, reaction energy +24 ± 1 kcal/mol

C[C:2](CCO[SiH2:1]F)=[O:3]>>C[C@@H:2]1CCO[Si@@H:1](F)[O:3]1
broken Si1-H4; formed Si1-O3, C2-H4
activation energy 37 ± 1 kcal/mol, reaction energy -42 ± 1 kcal/mol

C[C:2](CCO[SiH2:1][F:4])=[O:3]>>C[C:2]1([F:4])CCO[SiH2:1][O:3]1
broken Si1-F4; formed Si1-O3, C2-F4
activation energy 39 ± 1 kcal/mol, reaction energy +7 ± 1 kcal/mol

F[SiH2]OCCC([CH3:1])=[O:2]>>F[SiH2]OCCC(=[CH2:1])[OH:2]
broken C1-H3; formed O2-H3
activation energy 69 ± 1 kcal/mol, reaction energy +12 ± 1 kcal/mol

CC([CH2:1]CO[SiH2]F)=[O:2]>>C/C(=[CH:1]/CO[SiH2]F)[OH:2]
broken C1-H3; formed O2-H3
activation energy 72 ± 1 kcal/mol, reaction energy +12 ± 1 kcal/mol

Br[SiH2:3][O:2][CH2:1][O:4]c1ccccc1>>Br[SiH2:3][O:4]c1ccccc1.[CH2:1]=[O:2]
broken C1-O4, O2-Si3; formed Si3-O4
activation energy 37 ± 1 kcal/mol, reaction energy +17 ± 1 kcal/mol

CC([CH:3](C)[O:2]C#[CH:1])=[CH2:4]>>C/C(=[CH:3]/C)[CH2:4][CH:1]=C=[O:2]
broken O2-C3; formed C1-C4
activation energy 19 ± 1 kcal/mol, reaction energy -37 ± 1 kcal/mol

C=C(C)[CH:3]([O:2]C#[CH:1])[CH3:4]>>C(=[CH2:1])=[O:2].C=C(C)[CH:3]=[CH2:4]
broken O2-C3, C4-H5; formed C1-H5
activation energy 30 ± 1 kcal/mol, reaction energy -18 ± 1 kcal/mol

C#C[O:1][CH:2](C(=C)C)[CH3:3]>>C#C[OH:1].C=C(C)[CH:2]=[CH2:3]
broken O1-C2, C3-H4; formed O1-H4
activation energy 54 ± 1 kcal/mol, reaction energy +16 ± 1 kcal/mol

C(/c1ccccc1)=[N+](\[CH3:1])[O-:2]>>c1ccc([CH-][N+](=[CH2:1])[OH:2])cc1
broken C1-H3; formed O2-H3
activation energy 56 ± 1 kcal/mol, reaction energy +35 ± 1 kcal/mol

C/[N+](=C/c1cccc[cH:2]1)[O-:1]>>CN1C=C2C=CC=C[CH:2]2[O:1]1
formed O1-C2
activation energy 73 ± 2 kcal/mol, reaction energy +30 ± 1 kcal/mol

CCN([CH:2]([CH2:1]C)[Cl:3])[CH2:4][Cl:5]>>CCN(/[CH:2]=[CH:1]/C)[CH2:4][Cl:3].[ClH:5]
broken C1-H6, C2-Cl3, C4-Cl5; formed Cl3-C4, Cl5-H6
activation energy 56 ± 1 kcal/mol, reaction energy +16 ± 1 kcal/mol

CCN(CCl)[CH:3]([CH2:2][CH3:1])[Cl:4]>>CCN(CCl)[CH:3]([CH3:1])[CH2:2][Cl:4]
broken C1-C2, C3-Cl4; formed C1-C3, C2-Cl4
activation energy 63 ± 1 kcal/mol, reaction energy +2 ± 1 kcal/mol

CC[N:4](CCl)[CH:2]([CH2:1]C)[Cl:3]>>CC[NH+:4](CCl)/[CH:2]=[CH:1]/C.[Cl-:3]
broken C1-H5, C2-Cl3; formed N4-H5
activation energy 77 ± 1 kcal/mol, reaction energy +31 ± 1 kcal/mol

CC[CH:1]([Cl:2])[N:3](CC)[CH2:4]Cl>>CC/[CH:1]=[N:3]\CC.Cl[CH2:4][Cl:2]
broken C1-Cl2, N3-C4; formed Cl2-C4
activation energy 79 ± 1 kcal/mol, reaction energy +26 ± 1 kcal/mol

CC[CH:1](Cl)[N:2](CC)CCl>>CC[C-:1](Cl)[NH+:2](CC)CCl
broken C1-H3; formed N2-H3
activation energy 86 ± 1 kcal/mol, reaction energy +60 ± 1 kcal/mol

CCC(Cl)N(C[CH3:1])[CH2:2][Cl:3]>>CCC(Cl)N(C[CH2:1][Cl:3])[CH3:2]
broken C1-H4, C2-Cl3; formed C1-Cl3, C2-H4
activation energy 95 ± 1 kcal/mol, reaction energy +2 ± 1 kcal/mol

C[C:1](C)(C#[C:3]NS)[Cl:2]>>C[C:1](C)=C=[C:3](NS)[Cl:2]
broken C1-Cl2; formed Cl2-C3
activation energy 35 ± 1 kcal/mol, reaction energy -4 ± 1 kcal/mol

C[C:2](C#CNS)([CH3:1])[Cl:3]>>C[C:2](C#CNS)=[CH2:1].[ClH:3]
broken C1-H4, C2-Cl3; formed Cl3-H4
activation energy 41 ± 1 kcal/mol, reaction energy +16 ± 1 kcal/mol

CC(C)(Cl)[C:1]#CN[SH:2]>>CC(C)(Cl)[CH:1]=C=[NH+][S-:2]
broken S2-H3; formed C1-H3
activation energy 41 ± 1 kcal/mol, reaction energy +2 ± 1 kcal/mol

CC(C)(Cl)[C:1]#C[NH:2][SH:3]>>CC(C)(Cl)[C:1](=C=[NH:2])[SH:3]
broken N2-S3; formed C1-S3
activation energy 47 ± 2 kcal/mol, reaction energy -29 ± 1 kcal/mol